Isomers, calculated energies in kcal/mol (gas phase, electronic energies; best shapes found; machine-learned potential, ±0.6 kcal/mol)

isomer,energy
CC(C)(C)/C=N\C=[OH+],0
CC(C)(C)C#[N+]CO,1
C[C+](C)C/C=N/CO,28

---

isomer,energy
C=C1OC(CC)/C(=N/[SiH3])NS1,0
C=C(SN)/C(=N\[SiH3])C(=O)CC,3
C=C(OC(=C=N[SiH3])CC)SN,32

---

isomer,energy
C#C/C(=C\[C@H](C)F)[C@H](C)N,0
CC=C=C(/C=C\F)C(C)N,3
C/C=C/[C@]1(/C=C\F)N[C@H]1C,3
C=CC1=C([C@H](C)N)[C@H]1CF,17
C/C=C1\[NH2+]C(C)[C-]1/C=C\F,40

---

isomer,energy
C/C=N/O[SiH3],0
C/C([SiH3])=N/O,20
CC([SiH3])N=O,36
CC1[SiH2]N1O,40
CC1[SiH2][NH+]1[O-],60

---

isomer,energy
C/C(CC(=O)O)=N\O,0
C/C(CC(=O)O)=N/O,0
CC1=NOC(O)(O)C1,6
CC(CC(=O)O)N=O,17
CC1CC(=O)ON1O,32

---

isomer,energy
C=C1SSC(C)=CC1C,0
C=CC1(C)C=C(C)SS1,1
C=CC1(C)CC(=C)SS1,4
C=C1SS[C@]2(C)[C@@H](C)[C@H]12,7
C[C@@]12[C@@H]3[C@@]1(C)SS[C@@]32C,21
C=C1S[C@@H]1[C@H](C)C(C)=S,23
CC1C[C-]2C3[S+]2SC13C,38
C=C(SS)C1C(C)=C1C,43